Isomers by computed energy, kcal/mol (electronic energies, gas phase; best shapes found)

CC1=CCCNC1(C)CO < C[C@]12CO[C@@]1(C)CCCN2 < C=C(CO)/C(C)=C\CCN < CC1=C[CH-]C[NH2+]C1(C)CO
0, 8 ± 1, 19 ± 1, 49 ± 1

CSN1CSC(C)C1 < C/C=C/N(CS)SC < C=CCN(CS)SC
0, 13 ± 1, 20 ± 1

CC/N=C1/CCS1 < CC/N=C/CC=S ≈ CCNC1=CCS1 < CCN1[C]CCS1
0, 12 ± 1, 12 ± 1, 31 ± 1

C[C@]1(F)C[C@@H](N)OC1=O < CC(F)(CC=N)C(=O)O < CC1(F)CCNOC1=O < C[C@]1(F)CCN2O[C@@]21O < CC1(F)CC[NH+]([O-])C1=O
0, 9 ± 1, 45 ± 1, 54 ± 1, 68 ± 1

CC1=NC(O)CC1 < CC1(O)CCC=N1 < CC/C(C)=N\C=O ≈ C=C1CCC(O)N1 < CC(=N)CCC=O
0, 1 ± 1, 7 ± 1, 7 ± 1, 9 ± 1

N=C1COC(S)C1 < C=C1CC(O)SN1 ≈ C/C(CC=O)=N/S < C=C(CC=O)NS < C=C(/C=C/O)NS < OC1CC(=NS)C1
0, 6 ± 1, 6 ± 1, 12 ± 1, 19 ± 1, 20 ± 1

O=CN1CCCS1 < C1SN2COC1C2 < C1CN2COC1S2 < OCN1CC=CS1 ≈ OCN1C=CCS1 < CC1=[O+]CN([S-])C1
0, 17 ± 1, 19 ± 1, 23 ± 1, 23 ± 1, 62 ± 2

C=CC(=S)C=N < C#C/C(S)=C\N < C=C=C(S)C=N < C#CC(=S)CN < C=C=C1SC1N
0, 14 ± 1, 16 ± 1, 21 ± 1, 24 ± 1

NC(N)C1(F)CO1 < CC(F)(C=N)ON < NO[C@]1(F)C[C@@H]1N
0, 21 ± 1, 39 ± 1

CCNC(C)(O)/C(F)=N\C=O < CCN1OCN=C(F)C1(C)O < CCNOC/N=C(/F)C(C)=O
0, 31 ± 1, 45 ± 1